Computed barriers and reaction energies (electronic energies, gas phase; reactants and products apart; closed-shell steps only; machine-learned potential)

C[C@H]1O[C@@H:1]2[CH2:2][C@@:3]1(F)[S:4]2 → CC(O[CH:1]=[CH2:2])[C:3](F)=[S:4] (rearrangement): broken C1–S4, C2–C3; barrier 33.7 ± 0.6 kcal/mol; reaction energy 3.7 ± 0.6 kcal/mol

C[C@H]1O[C@@H:1]2[CH2:2][C@@]1(F)[S:3]2 → C[C@H]1O[CH:1]=[CH:2][C@@]1(F)[SH:3] (rearrangement): broken C1–S3, C2–H4; formed S3–H4; barrier 34.3 ± 0.6 kcal/mol; reaction energy -9.5 ± 0.6 kcal/mol

C[C@H]1O[C@@H:1]2[CH2:2][C@@:3]1(F)[S:4]2 → CC(O[CH:1]=[S:4])[C:3](F)=[CH2:2] (rearrangement): broken C1–C2, C3–S4; barrier 50.0 ± 0.6 kcal/mol; reaction energy -2.1 ± 0.6 kcal/mol

F[C@]12C[C@H](S1)[O:3][C@@H:2]2[CH3:1] → F[C@]1([CH:2]=[CH2:1])C[C@@H]([OH:3])S1 (rearrangement): broken C1–H4, C2–O3; formed O3–H4; barrier 66.2 ± 0.6 kcal/mol; reaction energy -1.7 ± 0.6 kcal/mol


Clc1ccc(CC(=[O:1])[O:2][O:3][CH3:4])cc1 → Clc1ccc(CC([OH:1])=[O:2])cc1.[O:3]=[CH2:4] (loss of formaldehyde): broken O2–O3, C4–H5; formed O1–H5; barrier 36.7 ± 0.9 kcal/mol; reaction energy -49.9 ± 0.9 kcal/mol


C#CC1=N[C@@H:1]([SH:2])[O:3][C@@H]1O → C#C/C(=N/[CH:1]=[S:2])C(O)[OH:3] (rearrangement): broken C1–O3, S2–H4; formed O3–H4; barrier 39.8 ± 0.6 kcal/mol; reaction energy 8.2 ± 0.6 kcal/mol

C#CC1=N[C@@H](S)[O:1][C@@H:2]1[OH:3] → C#C/C(=N/C(S)[OH:1])[CH:2]=[O:3] (rearrangement): broken O1–C2, O3–H4; formed O1–H4; barrier 48.1 ± 0.6 kcal/mol; reaction energy 13.7 ± 0.6 kcal/mol


COc1ccc([CH2:4][O:3][O:2]C(C)=[O:1])cc1 → CC([OH:1])=[O:2].COc1ccc([CH:4]=[O:3])cc1 (loss of acetic acid): broken O2–O3, C4–H5; formed O1–H5; barrier 36.3 ± 0.6 kcal/mol; reaction energy -59.6 ± 0.6 kcal/mol

COc1ccc([CH2:3][O:2][O:1]C(C)=O)cc1 → COc1ccc([CH:3]([O:1]C(C)=O)[OH:2])cc1 (rearrangement): broken O1–O2, C3–H4; formed O1–C3, O2–H4; barrier 47.8 ± 0.6 kcal/mol; reaction energy -67.0 ± 0.6 kcal/mol


CC[C:3](O)([O:2]C(C)=[CH2:1])[OH:4] → CC([CH3:1])=[O:2].CC[C:3](O)=[O:4] (loss of acetone): broken O2–C3, O4–H5; formed C1–H5; barrier 24.3 ± 0.4 kcal/mol; reaction energy -16.3 ± 0.4 kcal/mol

C=C(C)[O:1][C:2](O)(CC)[OH:3] → C=C(C)[OH:1].CC[C:2](O)=[O:3] (fragmentation): broken O1–C2, O3–H4; formed O1–H4; barrier 33.5 ± 0.4 kcal/mol; reaction energy -5.3 ± 0.4 kcal/mol

C=C(C)O[C:1](CC)([OH:2])[OH:3] → C=C(C)O[C:1](CC)=[O:3].[OH2:2] (loss of water): broken C1–O2, O3–H4; formed O2–H4; barrier 44.7 ± 0.4 kcal/mol; reaction energy -1.7 ± 0.4 kcal/mol


OC[C@H](F)CB[C@:1]12C[C@H]1N[CH2:2]2 → OC[C@H](F)C/[BH-]=[C:1]1/C[C@H]1[NH+]=[CH2:2] (ring opening): broken C1–C2; barrier 47.3 ± 0.8 kcal/mol; reaction energy 35.6 ± 0.8 kcal/mol

OC[C@H](F)CB[C@@]12C[NH:1][C@@H]1[CH2:2]2 → OC[C@H](F)CB[C@@]12C[NH2+:1][C@@H]1[CH-:2]2 (hydrogen shift): broken C2–H3; formed N1–H3; barrier 67.9 ± 0.8 kcal/mol; reaction energy 56.6 ± 0.8 kcal/mol

OC[C@@H](F)CB[C@]12C[NH:1][C@H:2]1[CH2:3]2 → OC[C@@H](F)CB[C@]1([CH3:3])C[N:1]=[CH:2]1 (rearrangement): broken N1–H4, C2–C3; formed C3–H4; barrier 81.9 ± 0.8 kcal/mol; reaction energy -5.7 ± 0.8 kcal/mol


C[S:2][C:1](=O)Cc1ccc(F)cc1.[BrH:3] → C[SH:2].O=[C:1](Cc1ccc(F)cc1)[Br:3] (exchange): broken C1–S2, Br3–H4; formed C1–Br3, S2–H4; barrier 21.6 ± 0.9 kcal/mol; reaction energy 6.8 ± 0.9 kcal/mol

CS[C:1](Cc1ccc(F)cc1)=[O:2].[BrH:3] → CS[C:1](Cc1ccc(F)cc1)([OH:2])[Br:3] (addition): broken Br3–H4; formed C1–Br3, O2–H4; barrier 22.1 ± 0.9 kcal/mol; reaction energy -0.2 ± 0.9 kcal/mol

CSC(=O)Cc1ccc(F)[cH:2][cH:1]1.[BrH:3] → CSC(=O)CC1=CC=C(F)[CH2:2][CH:1]1[Br:3] (addition): broken Br3–H4; formed C1–Br3, C2–H4; barrier 40.2 ± 1.0 kcal/mol; reaction energy 9.3 ± 0.9 kcal/mol

CSC(=O)C[c:1]1ccc(F)c[cH:2]1.[BrH:3] → CSC(=O)C[C@H:1]1C=CC(F)=C[C@@H:2]1[Br:3] (addition): broken Br3–H4; formed C1–H4, C2–Br3; barrier 41.9 ± 1.0 kcal/mol; reaction energy 12.7 ± 1.0 kcal/mol


OB(O)CC(=[O:1])[O:2][O:3][CH3:4] → OB(O)CC([OH:1])=[O:2].[O:3]=[CH2:4] (loss of formaldehyde): broken O2–O3, C4–H5; formed O1–H5; barrier 37.8 ± 0.6 kcal/mol; reaction energy -50.0 ± 0.6 kcal/mol

COOC([CH2:1]B(O)O)=[O:2] → COO/C(=[CH:1]/B(O)O)[OH:2] ([1,3] hydrogen shift): broken C1–H3; formed O2–H3; barrier 67.5 ± 0.6 kcal/mol; reaction energy 14.3 ± 0.6 kcal/mol


CC(ON)/C(=C/[CH3:1])N=[O:2] → CC(ON)/C(C=[CH2:1])=N/[OH:2] ([1,5] hydrogen shift): broken C1–H3; formed O2–H3; barrier 24.8 ± 0.6 kcal/mol; reaction energy -11.0 ± 0.6 kcal/mol

CC(ON)/C(N=[O:2])=[CH:1]/C → C[C@H](ON)C1=N[O:2][C@H:1]1C (ring closure (ring of 4)): formed C1–O2; barrier 37.0 ± 0.6 kcal/mol; reaction energy -3.8 ± 0.6 kcal/mol

C[CH:2](/C(=C/[CH3:1])N=O)[O:3]N → C/[CH:2]=C(\C=[CH2:1])N=O.N[OH:3] (fragmentation): broken C1–H4, C2–O3; formed O3–H4; barrier 69.0 ± 0.6 kcal/mol; reaction energy 19.3 ± 0.6 kcal/mol

C/C=C(\N=O)[CH:1](C)[O:2][NH2:3] → C/C=C(\N=O)[C:1](C)=[O:2].[NH3:3] (loss of ammonia): broken C1–H4, O2–N3; formed N3–H4; barrier 71.6 ± 0.7 kcal/mol; reaction energy -34.3 ± 0.6 kcal/mol


C[O:1][C:2]1([CH2:3][SiH3])CC1 → C[OH:1].[SiH3][CH:3]=[C:2]1CC1 (loss of methanol): broken O1–C2, C3–H4; formed O1–H4; barrier 68.9 ± 0.5 kcal/mol; reaction energy 25.6 ± 0.5 kcal/mol


CC[OH:3].C[S:2][C:1](=O)CBr → CC[O:3][C:1](=O)CBr.C[SH:2] (exchange): broken C1–S2, O3–H4; formed C1–O3, S2–H4; barrier 36.2 ± 0.6 kcal/mol; reaction energy -5.2 ± 0.6 kcal/mol

C[CH2:3]O.C[S:2][C:1](=O)CBr → C[CH:3](O)[C:1](=O)CBr.C[SH:2] (exchange): broken C1–S2, C3–H4; formed C1–C3, S2–H4; barrier 72.6 ± 0.7 kcal/mol; reaction energy 3.1 ± 0.6 kcal/mol

CC[OH:3].CS[C:2](=O)[CH2:1]Br → Br[CH3:1].CC[O:3][C:2](=O)SC (exchange): broken C1–C2, O3–H4; formed C1–H4, C2–O3; barrier 77.0 ± 0.6 kcal/mol; reaction energy -10.7 ± 0.6 kcal/mol

CS[C:1](CBr)=[O:2].OC[CH3:3] → CS[C:1](CBr)([OH:2])[CH2:3]CO (addition): broken C3–H4; formed C1–C3, O2–H4; barrier 83.7 ± 0.7 kcal/mol; reaction energy -7.3 ± 0.6 kcal/mol


C[C:3]1([S:2][CH3:1])NCC(=O)C1=[O:4] → C[C:3]1=C([OH:4])C(=O)CN1.[CH2:1]=[S:2] (fragmentation): broken C1–H5, S2–C3; formed O4–H5; barrier 32.6 ± 0.7 kcal/mol; reaction energy 20.3 ± 0.7 kcal/mol

C[S:1][C:2]1([CH3:3])NCC(=O)C1=O → C[SH:1].O=C1CN[C:2](=[CH2:3])C1=O (loss of methanethiol): broken S1–C2, C3–H4; formed S1–H4; barrier 46.5 ± 0.7 kcal/mol; reaction energy 24.0 ± 0.7 kcal/mol

CS[C:1]1(C)[NH:2]CC(=[O:3])[C:4]1=O → CS/[C:1](C)=[N:2]\CC([OH:3])=[C:4]=O (rearrangement): broken C1–C4, N2–H5; formed O3–H5; barrier 73.9 ± 2.1 kcal/mol; reaction energy 28.4 ± 0.7 kcal/mol

CSC1(C)C(=O)[C:3](=O)[CH2:2][NH:1]1 → CSC(C)(C(=O)[CH:3]=O)[N:1]=[CH2:2] (rearrangement): broken N1–H4, C2–C3; formed C3–H4; barrier 76.3 ± 0.7 kcal/mol; reaction energy 21.9 ± 0.7 kcal/mol

CSC1(C)N[CH2:1]C(=[O:2])C1=O → CSC1(C)N[CH:1]=C([OH:2])C1=O ([1,3] hydrogen shift): broken C1–H3; formed O2–H3; barrier 79.4 ± 0.7 kcal/mol; reaction energy -4.6 ± 0.7 kcal/mol

CSC1(C)[NH:1]CC(=O)[C:2]1=[O:3] → CS[C@]1(C)[N:1]2CC(=O)[C@:2]12[OH:3] (rearrangement): broken N1–H4; formed N1–C2, O3–H4; barrier 85.0 ± 0.7 kcal/mol; reaction energy 33.4 ± 0.7 kcal/mol